Loss of ketene, calculated (electronic energies, gas phase; products apart; closed-shell steps only; from a machine-learned potential, ±3 kJ/mol)

reaction energy, barrier in kJ/mol
CCC(C(C)=O)C(C)=O | C=C=O.CCCC(C)=O | 117 | 378
CCC(C(C)=O)C(C)=O | C=C=O.CC/C=C(\C)O | 166 | 229
C=C(O)C1(C)CCC1=S | C=C=O.CCC(C)=C=S | 77 | 321
C=C(O)C(C)(F)N(C)C | C=C=O.CC(F)N(C)C | 75 | 414
C=C(O)C(C)(/C=C/N)CC | C=C=O.CC/C(C)=C/CN | 86 | 209
C=C(O)C1(C)CCC1=S | C=C=O.CC1=C(S)CC1 | 93 | 176
CCC#CC(C)C(C)=O | C=C=O.CC=C=CCC | 123 | 298
C=C(O)C(C)(/C=C/N)CC | C=C=O.CC/C(C)=C\CN | 86 | 229
CCP(C)COC(C)=O | C=C=O.CCP(C)CO | 175 | 321
C=C(O)C(C)(/C=C/N)CC | C=C=O.CCC(C)/C=C/N | 72 | 372